Isomers by computed energy, kJ/mol (gas phase, no zero-point energy; best shapes found; ±3 kJ/mol)

C/N=C/C(N)=C(C)C  0
C/N=C/C1NC1(C)C  65
CN1C=C(N)C1(C)C  98

---

N=CP1CNC(O)C1=O  0
CP(C=N)C(=O)/C=N/O  133
N=CP1CC(NO)C1=O  179
N/C=P\CC(=C=O)NO  207

---

N#CCCC(=O)C(=O)O  0
C=C=NOC(=C)C(=O)O  317
C=C=C(O)OC(=C)N=O  501

---

C=CC(=C)/C(CCC)=N/O  0
C=C1C(C)ONC12CCC2  34
C/C=C1\CONC12CCC2  42
C=CC(=C)C1(NO)CCC1  82

---

C[C@@H](F)[C@@H]1CCNC1=O  0
C/C=C(\CCN)C(=O)F  70
CC(F)C(=C=O)CCN  157
C[C@@H](F)[C@@]1(C=O)C[C@@H]1N  162

---

COC1CC=C=C(C)CC1  0
C=C(C)C#CCC(C)OC  2
CO[C@@H]1CC#C[C@H](C)CC1  33